Calculated barriers (gas phase, no zero-point energy; ±0.8 kcal/mol)

Start: COP(=O)(C/C=C\CBr)OC

| product | barrier (kcal/mol) |
|---|---|
| Br.C=C/C=C/P(=O)(OC)OC | 44 |
| C=CC1CP(Br)(OC)(OC)O1 | 56 |
| COP1(O)(C/C=C\CBr)CO1 | 67 |
| COP12(OC)CC1C(CBr)O2 | 69 |
| COP1(O)(OC)C/C1=C\CBr | 72 |
| CO.CO/[P+]([O-])=C\C=C/CBr | 72 |